Computed barriers for different R in [R]CBr with water (electronic energies, gas phase; relative to separate molecules; closed-shell steps only; lowest routes found; ±0.5 kcal/mol)

R = mercapto: O.SCBr → Br.OCS

barrier, kcal/mol
O.SCBr → Br.OCS: 39
O.OCBr → Br.OCO: 39
O.OCCCBr → Br.OCCCO: 48
O.O=CCBr → Br.O=CCO: 52
O.[SiH3]CBr → Br.OC[SiH3]: 55
CC(=O)CBr.O → Br.CC(=O)CO: 57
COCCBr.O → Br.COCCO: 57
N#CCBr.O → Br.N#CCO: 59
CBr.O → Br.CO: 60